Isomers, calculated energies in kcal/mol (electronic energies, gas phase; best shapes found)

C=C[BH2-][NH+]=C=CN(C)N < B[C@H]1C[C@H](N(C)N)[C]N1 < CC1[BH2-][NH+]1C#CN(C)N
0.0, 10.6 ± 0.8, 11.1 ± 0.8

---

CCCCOC(C)=O < CC(=O)C(C)CCO < C=C(O)OCCCC
0.0, 12.0 ± 0.3, 26.6 ± 0.3